Computed reactions, easiest found (gas phase, electronic energies; products apart; closed-shell steps only)

Start: CCC1=NSSCC1(C)CC
  C=C.CCC1=C(C)CSSN1   energy change 122 ± 3 kJ/mol   Ea = 261 ± 3 kJ/mol
  C/C=C1/NSSCC1(C)CC   energy change 58 ± 3 kJ/mol   Ea = 267 ± 3 kJ/mol
  CC[C@H](N=S)[C@](C)(C=S)CC   energy change 186 ± 9 kJ/mol   Ea = 325 ± 3 kJ/mol
  CC[C@H](N=S)[C@@](C)(C=S)CC   energy change 179 ± 9 kJ/mol   Ea = 338 ± 3 kJ/mol

* * *

Start: C=CNC(C)N
  CC=N.CC=N   energy change 59 ± 2 kJ/mol   Ea = 192 ± 2 kJ/mol
  C=C[N-]C(C)[NH3+]   energy change 190 ± 2 kJ/mol   Ea = 210 ± 2 kJ/mol
  C=CN.CC=N   energy change 72 ± 2 kJ/mol   Ea = 225 ± 2 kJ/mol
  C=C/N=C/C.N   energy change 54 ± 2 kJ/mol   Ea = 227 ± 2 kJ/mol
  C/C=N/C(C)N   energy change -20 ± 2 kJ/mol   Ea = 274 ± 2 kJ/mol
  C=CNC=C.N   energy change 72 ± 2 kJ/mol   Ea = 311 ± 2 kJ/mol

* * *

Start: CC[C@H](C)[C@](S)(C#N)SC
  CCC(C)C(=S)C#N.CS   energy change 79 ± 3 kJ/mol   Ea = 160 ± 3 kJ/mol
  C/C=C/C.CSC(S)=C=N   energy change 188 ± 3 kJ/mol   Ea = 286 ± 3 kJ/mol
  CCCC.CSC(=S)C#N   energy change 71 ± 3 kJ/mol   Ea = 325 ± 3 kJ/mol
  C/C=C/C.CSC(S)C#N   energy change 102 ± 3 kJ/mol   Ea = 361 ± 3 kJ/mol
  CS[C@@]1(S)[C]N[C@@H](C)[C@@H]1C   energy change 119 ± 3 kJ/mol   Ea = 376 ± 3 kJ/mol

* * *

Start: COC1=C(F)NCSC1
  C=C(OC)C(=N)F.C=S   energy change 109 ± 3 kJ/mol   Ea = 168 ± 3 kJ/mol
  C=C(OC)/C(F)=[NH+]\C[S-]   energy change 164 ± 3 kJ/mol   Ea = 188 ± 3 kJ/mol
  C=N/C(F)=C(\CS)OC   energy change 53 ± 3 kJ/mol   Ea = 252 ± 3 kJ/mol
  COC1=C=NCSC1.F   energy change 176 ± 3 kJ/mol   Ea = 299 ± 3 kJ/mol
  C=C(OC)C(F)NC=S   energy change -14 ± 3 kJ/mol   Ea = 308 ± 3 kJ/mol

* * *

Start: C#CC(/C=[NH+]/C)=C1/[BH2-]O1
  C=C=C(/C=N/C)C1=[O+][BH2-]1   energy change 47 ± 3 kJ/mol   Ea = 190 ± 3 kJ/mol
  C#C/C(=C\NC)C1BO1   energy change -32 ± 3 kJ/mol   Ea = 198 ± 3 kJ/mol
  C#C/C(C[NH+]=C)=C1/[BH2-]O1   energy change 155 ± 3 kJ/mol   Ea = 367 ± 9 kJ/mol

* * *

Start: C#CC1(C)N=CP1CC
  C#C/C(C)=N\C=P\CC   energy change -8 ± 3 kJ/mol   Ea = 94 ± 3 kJ/mol
  C#C/C(C)=N\C=P/CC   energy change -11 ± 3 kJ/mol   Ea = 133 ± 3 kJ/mol